Computed barriers for different R in [R]COCOC with silane (electronic energies, gas phase; reactants and products apart; closed-shell steps only; lowest routes found; ±2 kJ/mol)

R = formyl: COCOCC=O.[SiH4] → C.O=CCOCO[SiH3]

barrier, reaction energy (kJ/mol)
R = bromo, 291, -176
R = cyanomethyl, 298, -163
R = H, 288, -177
R = chloro, 292, -168
R = formyl, 309, -168
R = amino, 288, -164